Isomers, calculated energies in kcal/mol (gas phase, electronic energies; best shapes found; from a machine-learned potential, ±0.4 kcal/mol)

CN=C=C=C(C)C(N)=O  0.0
C=C(C#CNC)C(N)=O  1.9
CNC1=C=C2CC2(N)O1  76.3

CC(=N)C1=C(C)CCO1  0.0
C=C(N)C(=O)/C(C)=C\C  0.4
CC1=CCO/C1=C(/C)N  0.7
C=C(N)C1=C(C)CCO1  4.8
[CH-]=C([NH3+])C1=C(C)CCO1  68.8

C=C(C)CCC(=O)[O-]  0.0
C=C(C)C/C=C(\[O-])O  22.2
C=C1CCC([O-])(O)C1  27.8
C=C(C)COC(=C)[O-]  35.2
[CH-]=C(C)CCC(=O)O  49.8

CC1=CCCN1C(=O)Br  0.0
C/C=C\C(C)=N\C(=O)Br  15.0
C=C/C=C(C)\N=C(/O)Br  28.0

CC[C@@H]1C(=O)C(=O)[C@H]1C  0.0
CCC1C(=O)C(O)=C1C  1.1
CC[C@@H]1C(=O)C(=O)[C@@H]1C  1.1
CCC(C=O)C(C)=C=O  2.7
CC/C=C(\C)C(O)=C=O  16.9
C=C(CCC)C(O)=C=O  17.4
CC[C@H]1[C@]2(C)C(=O)[C@]12O  28.6
CCC1=C(O)C(O)=C1C  53.8

CC(=O)/C(C)=C\C(C)C  0.0
C=C(O)/C(C)=C\C(C)C  11.2
CC(C)CC1(C)CC1=O  24.0
C=C1OC1(C)CC(C)C  29.1
C/C(=C/C(C)C)C[C]O  56.8